Calculated reaction path (gas phase, electronic energies; ±3 kJ/mol)

C=C1ON[C@](N)(C(C)=S)[C@@H]1C → C=C1ON=C(C(C)=S)C1C.N (loss of ammonia)

Start (Å)
C -2.32 -2.10 -0.14
C -1.18 -1.41 -0.15
O 0.02 -2.02 -0.40
N 1.06 -0.99 -0.32
C 0.35 0.23 -0.72
N 0.14 0.25 -2.15
C 1.12 1.48 -0.29
C 2.27 1.29 0.65
S 0.67 2.93 -0.84
C -0.95 0.05 0.09
C -0.84 0.34 1.59
H -3.24 -1.57 0.04
H -2.34 -3.16 -0.31
H 1.65 -1.26 -1.11
H -0.54 -0.45 -2.41
H -0.21 1.16 -2.43
H 3.03 0.66 0.19
H 1.94 0.76 1.55
H 2.69 2.25 0.92
H -1.74 0.66 -0.35
H -0.61 1.39 1.77
H -1.80 0.12 2.07
H -0.08 -0.28 2.05

Saddle point (Å), 206 kJ/mol above the start
C -2.20 -2.17 -0.28
C -1.06 -1.48 -0.15
O 0.16 -2.02 -0.34
N 1.21 -0.94 -0.43
C 0.38 0.24 -0.58
N 0.12 0.14 -2.09
C 1.12 1.51 -0.26
C 2.13 1.42 0.84
S 0.85 2.88 -1.09
C -0.93 -0.02 0.18
C -0.82 0.20 1.69
H -3.15 -1.67 -0.10
H -2.20 -3.22 -0.51
H 0.99 -0.67 -1.91
H -0.78 -0.28 -2.31
H 0.25 1.01 -2.60
H 2.91 0.71 0.52
H 1.70 0.98 1.73
H 2.56 2.39 1.05
H -1.74 0.58 -0.23
H -0.63 1.24 1.93
H -1.76 -0.10 2.15
H -0.02 -0.42 2.10

Product (Å), -29 kJ/mol from the start
C -2.10 -2.15 0.04
C -1.04 -1.35 0.14
O 0.25 -1.87 0.02
N 1.17 -0.85 0.14
C 0.55 0.27 0.33
N -0.15 -0.25 -2.78
C 1.34 1.50 0.40
C 2.83 1.35 0.43
S 0.60 2.95 0.39
C -0.94 0.12 0.41
C -1.53 0.51 1.77
H -3.09 -1.74 0.14
H -1.98 -3.21 -0.13
H 0.52 -0.94 -2.47
H -0.83 -0.75 -3.34
H 0.34 0.37 -3.41
H 3.16 0.77 -0.44
H 3.13 0.78 1.31
H 3.30 2.32 0.44
H -1.40 0.70 -0.39
H -1.43 1.58 1.94
H -2.58 0.24 1.80
H -1.02 -0.03 2.57

Changing bonds at start, saddle and product (Å; atoms numbered as listed): N4-H14 1.02, 1.51, 2.69; C5-N6 1.45, 1.54, 3.24; N6-H14 2.38, 1.20, 1.01